[1,4] shift of a group, calculated (electronic energies, gas phase; closed-shell steps only; machine-learned potential)

reaction energy, barrier in kJ/mol
O=C1C=CC([O-])(F)C(c2ccc(Cl)cc2)=C1 → O=C1C=CC([O-])=C/C1=C1\C=CC(Cl)=CC1F: 76 ± 5, 103 ± 5
C/C(=C\O)N(C)OC=O → C/C(C(O)C=O)=[N+](\C)[O-]: 5 ± 3, 142 ± 3
O=C(Cl)C1=CS1 → [S-]C1=C[O+]=C1Cl: 171 ± 9, 179 ± 2
CSC(C=O)C[N+](=O)[O-] → CS(=O)C(C=O)CN=O: 60 ± 3, 235 ± 3
CS[C@@](Cl)(CN)[C@@H](N)O → C[NH2+]C[C@@]([S-])(Cl)[C@@H](N)O: 47 ± 3, 296 ± 3
C=C(C=O)SC → C=C([S-])/C=[O+]\C: 196 ± 9, 302 ± 2